Calculated reactions (electronic energies, gas phase; closed-shell steps only; from a machine-learned potential, ±0.03 eV)

From CSC(=N)C(=C=O)ON

| product | barrier (eV) |
|---|---|
| CS/C(N)=C1/ONC1=O | 1.92 |
| CSC(=N)C1ONC1=O | 3.02 |